Calculated relative energies of isomers, eV (electronic energies, gas phase; best shapes found)

isomer,energy
CC(=O)C(C)=S,0.00
CC1(C)SC1=O,0.09 ± 0.02
CC1(C)OC1=S,0.75 ± 0.02

isomer,energy
CC(=O)/C=C/C(C=O)C(C)(C)C,0.00
CC(C)(C)C(C=O)/C=C/CC=O,0.38 ± 0.02
CC(C)(C)[C@@H](C=O)/C=C/[C@H]1CO1,1.33 ± 0.02
C=[O+][CH-]/C=C/C(C=O)C(C)(C)C,2.93 ± 0.09

isomer,energy
CCP(O)COC=O,0.00
CCPCOC(=O)O,0.14 ± 0.02
CCP1COC(O)O1,0.23 ± 0.02
CC(PCO)C(=O)O,0.37 ± 0.02
CCP1COC1(O)O,1.23 ± 0.02

isomer,energy
CC(C)COCO,0.00
CCCCOCO,0.18 ± 0.01
COCOC(C)C,0.50 ± 0.01
CCCOCOC,0.54 ± 0.01

isomer,energy
CN(C)C1CC(CF)=CO1,0.00
CN(C)/C=C/C(C=O)CF,0.21 ± 0.03
CN(C)/C=C/C(=C/O)CF,0.43 ± 0.03
C[N+](C)=C/C=C(\C[O-])CF,2.16 ± 0.03

isomer,energy
C[C@@H]1CO[Si@@H](O)[C@H](C)C1,0.00
CC(C)C[C@@]1(C)O[Si@H]1O,1.49 ± 0.03
C[C@@H]1CO[C@@](C)([SiH2]O)C1,1.94 ± 0.03
C/C(=C/C(C)CO)[SiH2]O,2.12 ± 0.03
C=C(CC(C)CO)[SiH2]O,2.19 ± 0.03
C=C(C)CC(C)(O)[SiH2]O,2.36 ± 0.03

isomer,energy
CC(C=O)CCOCCl,0.00
CC1(C)COC1OCCl,0.43 ± 0.03
C=C(C)COCOCCl,0.68 ± 0.03

isomer,energy
CC(C=N)CC=C=O,0.00
C/C(=C\N)CC=C=O,0.07 ± 0.02
C[C@@H]1CC(=C=O)[C@H]1N,0.39 ± 0.02
CC(C=[NH2+])CC#C[O-],1.99 ± 0.02

isomer,energy
C/C(O)=C(C=O)\C=C\CC#N,0.00
CC(=O)C(C=O)/C=C/CC#N,0.27 ± 0.03
CC(=O)[C@@H]1[C@@H](O)[C@H]1/C=C\C#N,0.68 ± 0.03
CC(=O)/C(C=O)=C/C1CC1=N,1.66 ± 0.03
CC(=O)[C@@H](C=O)/C=C/[C@@H]1C=N1,2.10 ± 0.03

isomer,energy
CP(C)/C=C/C=C\O[SiH3],0.00
CP(C)C1CC([SiH3])=CO1,0.50 ± 0.03
CP(C)C(C=O)/C=C/[SiH3],0.65 ± 0.03
CP(C)/C=C/C([SiH3])C=O,0.68 ± 0.03
CP(C)/C=C/C([SiH3])=C/O,0.79 ± 0.03
CP(C)C[C@@H]1[SiH2][C@H]1C=O,0.90 ± 0.03